Calculated reaction path (electronic energies, gas phase; ±0.8 kcal/mol)

CC(C)(N)C(C=N)C(=[NH2+])[BH2-]F → B/C(N)=C(/C=N)C(C)(C)N.F (loss of hydrogen fluoride)

Reactant (Å):
B 1.725 0.601 -1.975
C 0.944 -0.350 -0.964
N 1.511 -1.451 -0.560
F 1.190 1.901 -1.998
C -0.487 -0.113 -0.582
C -1.383 -1.331 -0.712
N -1.251 -2.311 -1.513
C -0.591 0.524 0.842
C -0.328 -0.500 1.941
C 0.385 1.690 0.980
N -1.988 0.949 0.961
H 1.442 -0.038 -2.997
H 2.923 0.541 -1.765
H 2.482 -1.600 -0.789
H 1.002 -2.202 -0.117
H -0.855 0.651 -1.273
H -2.251 -1.322 -0.058
H -0.428 -2.198 -2.107
H 0.696 -0.865 1.902
H -0.464 -0.027 2.913
H -1.016 -1.343 1.880
H 0.228 2.173 1.945
H 0.237 2.418 0.184
H 1.424 1.361 0.931
H -2.155 1.752 0.364
H -2.171 1.252 1.910

Transition state (Å), 45.0 kcal/mol above it:
B 1.849 0.516 -1.547
C 0.936 -0.670 -0.955
N 1.224 -1.889 -1.447
F 0.475 1.449 -2.007
C -0.285 -0.412 -0.310
C -1.388 -1.410 -0.402
N -1.729 -2.120 -1.412
C -0.446 0.530 0.900
C -0.325 -0.309 2.179
C 0.572 1.664 1.029
N -1.824 1.044 0.852
H 2.335 0.220 -2.599
H 2.467 1.246 -0.848
H 1.959 -1.984 -2.121
H 0.655 -2.691 -1.241
H -0.147 0.796 -1.524
H -2.014 -1.513 0.478
H -1.125 -1.920 -2.211
H 0.678 -0.724 2.260
H -0.503 0.325 3.051
H -1.047 -1.121 2.206
H 0.317 2.232 1.925
H 0.549 2.347 0.183
H 1.587 1.293 1.146
H -1.933 1.678 0.068
H -2.013 1.585 1.688

Product (Å), at 31.1 kcal/mol:
B 2.295 -0.360 -0.452
C 0.844 -0.745 -0.794
N 0.730 -1.559 -1.969
F 0.117 0.269 -3.745
C -0.281 -0.395 -0.106
C -1.587 -0.986 -0.517
N -2.154 -0.840 -1.651
C -0.350 0.549 1.100
C 0.398 -0.021 2.305
C 0.171 1.942 0.732
N -1.764 0.618 1.503
H 3.162 -0.881 -1.083
H 2.594 0.395 0.408
H 1.559 -2.118 -2.111
H -0.098 -2.139 -2.001
H 0.437 -0.433 -3.189
H -2.095 -1.594 0.227
H -1.606 -0.229 -2.262
H 1.463 -0.102 2.108
H 0.260 0.636 3.165
H 0.005 -1.004 2.559
H 0.032 2.609 1.584
H -0.394 2.341 -0.112
H 1.223 1.937 0.464
H -2.306 1.128 0.814
H -1.832 1.142 2.367

Bond lengths, start to saddle to product (Å; atoms in order): B1–F4 1.41, 1.72, 4.00; C5–H16 1.09, 1.72, 3.17; F4–H16 2.50, 1.02, 0.95